Addition: 15 computed examples (gas phase, no zero-point energy; relative to separate molecules; closed-shell steps only; from a machine-learned potential)

(reaction energy, barrier; eV)
C#CC(=O)C=S.N/C(Br)=C(/O)Cl>>C#CC(=O)[C@H](S)[C@](O)(Cl)C(=N)Br  -1.37 ± 0.04  0.40 ± 0.04
C/C(=C/N)N=O.C=CNCC#N>>C/C(C=N)=[N+](\[O-])C(C)NCC#N  -0.97 ± 0.04  0.72 ± 0.04
C1=N[C@H]2N[C@H]2N1.C=C=NC(N)S>>C#CN([C@@H]1N[C@@H]2N[C@@H]2N1)[C@H](N)S  0.41 ± 0.04  1.08 ± 0.04
C/C(F)=C(/C)S.C=C(Cl)/C=C/C>>C/C=C/[C@H](Cl)C[C@](C)(F)C(C)=S  -0.96 ± 0.04  1.20 ± 0.04
C=C(Br)N(C)C.S=C1CCSN1>>CN(C)C(C)(Br)SC1=CCSN1  -0.51 ± 0.04  1.24 ± 0.04
CCN/N=C/N.COC(C)C=O>>CC/N=N/[C@H](N)OC[C@@H](C)OC  -0.31 ± 0.04  1.49 ± 0.04
C=NC(N)OC.O=c1cncno1>>CO/C(N)=N\CC1(O)C=NC=NO1  -1.00 ± 0.04  1.76 ± 0.04
C=C(C)NO.N=CC(=O)CF>>CC(C)(NO)O/C(C=N)=C/F  -0.34 ± 0.03  1.87 ± 0.03
NC#CC(=O)O.O=C=CC#CCl>>N/C=C(/OC#CC#CCl)C(=O)O  -0.39 ± 0.04  1.89 ± 0.04
C/C(Cl)=C/[SiH3].N#Cc1ccco1>>C=C(Cl)[C@H]([SiH3])[C@@]1(C#N)CC=CO1  0.00 ± 0.04  2.02 ± 0.04
C/C=C(/C)CBr.[OH+]=[Si-]Cl>>C[C@@H](/[O+]=[Si-]\Cl)[C@H](C)CBr  -0.66 ± 0.03  2.13 ± 0.03
CC[SiH2]C#N.O=CCl>>CC[SiH]=C=NC(O)Cl  1.72 ± 0.03  2.27 ± 0.03
C=CC(=S)C#N.OC/N=C/[SiH3]>>C=CC(=S)C(=N)OC/N=C/[SiH3]  -0.49 ± 0.03  2.33 ± 0.03
C=CC(C)NS.C=NCF>>CC(CC/C=N/CF)NS  -1.20 ± 0.03  2.38 ± 0.09
C=C(Br)N(C)C.S=C1CCSN1>>C=C(Br)N(C)CC1(S)CCSN1  -0.33 ± 0.04  2.95 ± 0.04